Isomers by computed energy, kJ/mol (gas phase, electronic energies; best shapes found; ±3 kJ/mol)

| isomer | energy |
|---|---|
| C=CC(C#N)CC=O | 0 |
| C=COC/C=C/C#N | 59 |
| C=CO/C=C/C=C=N | 152 |

| isomer | energy |
|---|---|
| C=COC(/C=C/OC(F)(F)F)CC=O | 0 |
| O=CC[C@@H](/C=C/[C@H]1CO1)OC(F)(F)F | 15 |
| O=CC[C@H](/C=C\[C@H]1CO1)OC(F)(F)F | 18 |
| C=COC(/C=C/OC(F)(F)F)=C/CO | 31 |
| C=CO[C@H](/C=C/OC(F)(F)F)[C@H]1CO1 | 95 |

| isomer | energy |
|---|---|
| CCC1=NNCN=C1 | 0 |
| CCC1=CN=CNN1 | 27 |
| CCC1=CNCN=N1 | 29 |
| C/C=C1\C=NCNN1 | 43 |
| CCC1C=[N+]=CN[N-]1 | 54 |
| C=N/C=C(/CC)N=N | 105 |
| CCC1=NNC=[NH+][CH-]1 | 105 |

| isomer | energy |
|---|---|
| C/C=N/CN=C=NC(=O)O | 0 |
| C[C@H]1N=CN2[C@H](C(=O)O)N12 | 108 |
| C=NC(C)C1(C(=O)O)N=N1 | 137 |
| CC1NCN2N=C2C(=O)O1 | 224 |
| C/C=N/CN1N=C1C(=O)O | 225 |
| C=NC(C)N1N=C1C(=O)O | 246 |
| C=CNCN1N=C1C(=O)O | 253 |

| isomer | energy |
|---|---|
| ClCC1=CCCCO1 | 0 |
| O=CCC/C=C/CCl | 28 |
| O=CCC/C=C\CCl | 31 |
| C=COC(C=C)CCl | 108 |
| C=C[C-](CCl)/[O+]=C\C | 263 |

| isomer | energy |
|---|---|
| OB(O)C1=CC([SiH3])CCO1 | 0 |
| O=CCC([SiH3])/C=C\B(O)O | 22 |
| O=CCC([SiH3])/C=C/B(O)O | 45 |
| C[C@H]1OB(O)[C@@H](/C=C/[SiH3])O1 | 59 |
| C=COC(/C=C/[SiH3])B(O)O | 107 |